Lowest calculated barriers found (electronic energies, gas phase; products apart; from a machine-learned potential)

**O=C1CCC1C(F)F**
- C=C=O.C=CC(F)F: ΔE = 26.1 ± 0.6 kcal/mol; activation energy 54.6 ± 0.6 kcal/mol
- O=C(F)CC/C=C\F: ΔE = -10.0 ± 0.6 kcal/mol; activation energy 55.3 ± 0.6 kcal/mol
- C=C.O=C=CC(F)F: ΔE = 29.3 ± 0.6 kcal/mol; activation energy 56.4 ± 0.6 kcal/mol
- O=C(/C=C/F)CCF: ΔE = 5.1 ± 0.6 kcal/mol; activation energy 79.5 ± 0.6 kcal/mol
- O=CCCC=C(F)F: ΔE = 7.0 ± 0.6 kcal/mol; activation energy 79.6 ± 0.6 kcal/mol
- O=C[C@H]1C[C@H]1C(F)F: ΔE = 6.5 ± 0.6 kcal/mol; activation energy 80.0 ± 0.6 kcal/mol
- OC1=C(C(F)F)CC1: ΔE = 12.4 ± 0.6 kcal/mol; activation energy 81.5 ± 0.6 kcal/mol
- OC1=CCC1C(F)F: ΔE = 13.9 ± 0.6 kcal/mol; activation energy 82.2 ± 0.6 kcal/mol
- O=C=CCCC(F)F: ΔE = 1.6 ± 0.6 kcal/mol; activation energy 82.3 ± 0.6 kcal/mol
- O=C1CC[C@H](F)[C@@H]1F: ΔE = -8.2 ± 0.6 kcal/mol; activation energy 83.8 ± 0.6 kcal/mol

---

**CCC1CCC1=O**
- C=C=O.C=CCC: ΔE = 25.7 ± 0.3 kcal/mol; activation energy 51.7 ± 0.3 kcal/mol
- C=C.OC1=CCC1: ΔE = 42.2 ± 0.3 kcal/mol; activation energy 66.7 ± 0.4 kcal/mol
- C/C=C/CCC=O: ΔE = 2.4 ± 0.3 kcal/mol; activation energy 72.2 ± 0.3 kcal/mol
- CCC1(C=O)CC1: ΔE = 4.7 ± 0.3 kcal/mol; activation energy 74.5 ± 0.3 kcal/mol
- CCC1=C(O)CC1: ΔE = 13.4 ± 0.3 kcal/mol; activation energy 79.4 ± 0.3 kcal/mol
- CCCCC=C=O: ΔE = 3.4 ± 0.3 kcal/mol; activation energy 79.5 ± 0.3 kcal/mol
- CCC1CC=C1O: ΔE = 14.8 ± 0.3 kcal/mol; activation energy 80.4 ± 0.3 kcal/mol

---

**COC1CCC1=O**
- C=C=O.C=COC: ΔE = 20.0 ± 0.3 kcal/mol; activation energy 50.3 ± 0.3 kcal/mol
- C=O.OC1=CCC1: ΔE = 23.9 ± 0.3 kcal/mol; activation energy 64.9 ± 0.3 kcal/mol
- CO[C@H]1C[C@H]1C=O: ΔE = 6.7 ± 0.3 kcal/mol; activation energy 78.8 ± 0.3 kcal/mol
- COC1CC=C1O: ΔE = 13.3 ± 0.3 kcal/mol; activation energy 81.2 ± 0.3 kcal/mol
- CO[C]C1(O)CC1: ΔE = 52.8 ± 0.3 kcal/mol; activation energy 90.5 ± 0.3 kcal/mol

---

**N#Cc1ccc(C2CCC2=O)cc1**
- C=C=O.C=Cc1ccc(C#N)cc1: ΔE = 23.3 ± 0.9 kcal/mol; activation energy 53.9 ± 0.9 kcal/mol
- N#Cc1ccc(C2(C=O)CC2)cc1: ΔE = 6.0 ± 0.9 kcal/mol; activation energy 67.6 ± 0.9 kcal/mol
- N#CC1=CC/C(=C\CC=C=O)C=C1: ΔE = 32.9 ± 0.9 kcal/mol; activation energy 69.6 ± 0.9 kcal/mol
- N#Cc1ccc(C2=C(O)CC2)cc1: ΔE = 7.9 ± 0.9 kcal/mol; activation energy 74.4 ± 0.9 kcal/mol
- N#Cc1ccc(C2CC=C2O)cc1: ΔE = 13.9 ± 0.9 kcal/mol; activation energy 80.9 ± 0.9 kcal/mol